[R]C=CC(=O)OC with hydrogen sulfide (addition): calculated barriers against R (gas phase, no zero-point energy; relative to separate molecules; lowest routes found; machine-learned potential, ±3 kJ/mol)

R = silyl: COC(=O)/C=C/[SiH3].S → CO/C(O)=C/C([SiH3])S

barrier relative to R = H, reaction energy (kJ/mol)
R = carboxymethyl, -7, +23
R = silyl, -5, +28
R = difluoromethyl, -2, +17
R = acetyl, -2, +22
R = fluoro, -1, +21
R = H, 0, +24
R = chloro, +5, +23
R = ethynyl, +6, +39
(R = H: 115 kJ/mol)